Calculated barriers (electronic energies, gas phase; closed-shell steps only; ±0.6 kcal/mol)

Start: C/C=C1/CC(=O)C1=N
  CCC1=CC(=O)C1=N   barrier 71.6 kcal/mol
  C/C=C/CC(=O)C#N   barrier 89.0 kcal/mol